Easiest reactions found, calculated (gas phase, no zero-point energy; relative to separate molecules; products apart, ions in contact; closed-shell steps only)

# FC1(Br)CC=CSC1
1. FC1(CBr)CC=CS1; activation energy 1.99 ± 0.03 eV, energy change 0.06 ± 0.02 eV
2. Br.FC1=CC=CSC1; activation energy 2.04 ± 0.03 eV, energy change 0.80 ± 0.03 eV  (loss of hydrogen bromide)
3. BrC1=CC=CSC1.F; activation energy 2.70 ± 0.02 eV, energy change 0.50 ± 0.03 eV  (loss of hydrogen fluoride)
4. BrC1=CSC=CC1.F; activation energy 2.81 ± 0.02 eV, energy change 0.55 ± 0.02 eV  (loss of hydrogen fluoride)
5. F[C@]1(Br)C[C@@H](C=S)C1; activation energy 2.95 ± 0.09 eV, energy change 1.01 ± 0.02 eV  ([1,3] shift of a group)
6. C=C(F)CC(Br)C=S; activation energy 3.33 ± 0.09 eV, energy change 0.90 ± 0.03 eV
7. C=CCC(F)(Br)C=S; activation energy 3.90 ± 0.09 eV, energy change 1.08 ± 0.02 eV
8. CC(F)(Br)/C=C\C=S; activation energy 4.12 ± 0.09 eV, energy change 0.79 ± 0.02 eV
# CN[C@@](O)(CS)[C@H](C)CCF
1. CC(CCF)C(=O)CS.CN; activation energy 1.61 ± 0.03 eV, energy change 0.51 ± 0.03 eV  (loss of methylamine)
# CC#CCC#[N+]COC
1. C=O.C=[N+]=CCC#CC; activation energy 1.19 ± 0.03 eV, energy change 0.40 ± 0.03 eV  (loss of formaldehyde)
2. CC#CC=C=NC[OH+]C; activation energy 1.72 ± 0.03 eV, energy change 1.30 ± 0.03 eV  ([1,5] hydrogen shift)
3. [CH2+]C#CC[C]NCOC; activation energy 2.46 ± 0.03 eV, energy change 2.30 ± 0.03 eV  ([1,6] hydrogen shift)
# CSC1CCS1.NC/C(O)=C\S
1. CSC1CCS1.NCC(=O)CS; activation energy 2.68 ± 0.04 eV, energy change -0.33 ± 0.04 eV
# OSC(=C=S)NCl
1. N=C(SO)C(=S)Cl; activation energy 0.95 ± 0.02 eV, energy change -1.72 ± 0.02 eV  ([1,3] shift of a group)
2. [NH-]C(=C=[S+]Cl)SO; activation energy 1.20 ± 0.09 eV, energy change -0.47 ± 0.02 eV  ([1,4] shift of a group)
3. OS/C(C=S)=N\Cl; activation energy 2.02 ± 0.03 eV, energy change -0.46 ± 0.02 eV  ([1,3] hydrogen shift)
# C=C1C(=C)C1OC(C)Cl
1. C=COC1C(=C)C1=C.Cl; activation energy 1.81 ± 0.03 eV, energy change 0.93 ± 0.03 eV  (loss of hydrogen chloride)
2. C=C1C=C1C.CC(=O)Cl; activation energy 2.14 ± 0.03 eV, energy change 0.02 ± 0.03 eV
3. C=C1[C@@H]2O[C@@H](Cl)C[C@]12C; activation energy 2.80 ± 0.09 eV, energy change -1.06 ± 0.03 eV
4. C=C1C(=C)C1O.C=CCl; activation energy 3.28 ± 0.03 eV, energy change 1.05 ± 0.03 eV
# CCN(C)C1(C)CO1
1. C=C(CO)N(C)CC; activation energy 1.59 ± 0.02 eV, energy change -0.40 ± 0.02 eV
2. CCN(C)CC(C)=O; activation energy 2.60 ± 0.03 eV, energy change -0.95 ± 0.02 eV
3. CC[NH+](C)C1(C)[CH-]O1; activation energy 2.87 ± 0.03 eV, energy change 2.61 ± 0.02 eV  ([1,3] hydrogen shift)
# CNC1=NCNOC1
1. C/N=C1\CONCN1; activation energy 2.11 ± 0.02 eV, energy change 0.24 ± 0.02 eV  ([1,3] hydrogen shift)
2. CN/C(CO)=N/C=N; activation energy 2.58 ± 0.09 eV, energy change -1.62 ± 0.02 eV
3. CN/C(C=O)=N/CN; activation energy 2.60 ± 0.09 eV, energy change -1.29 ± 0.02 eV
4. C=NOCC(=N)NC; activation energy 2.90 ± 0.02 eV, energy change 0.16 ± 0.02 eV
# NN=C=C=C1N=C([O-])C=[S+]1
1. NN=C=C=C=NC(=O)C=S; activation energy 0.48 ± 0.09 eV, energy change 0.27 ± 0.09 eV  (ring opening)
# C[C@@]1(O)OC[C@@H](S)O1
1. CC(=O)OCC(O)S; activation energy 1.64 ± 0.02 eV, energy change -0.37 ± 0.02 eV
2. CC(O)(O)OCC=S; activation energy 1.77 ± 0.02 eV, energy change 0.51 ± 0.02 eV
3. CC(=O)OC(S)CO; activation energy 1.93 ± 0.02 eV, energy change -0.28 ± 0.02 eV
4. C=C(O)OCC(O)S; activation energy 2.76 ± 0.02 eV, energy change 0.85 ± 0.02 eV
5. CC1(O)OC=CO1.S; activation energy 2.85 ± 0.02 eV, energy change 0.87 ± 0.02 eV  (loss of hydrogen sulfide)
6. C.O=C1OCC(S)O1; activation energy 3.53 ± 0.02 eV, energy change -0.07 ± 0.02 eV  (loss of methane)
# C=C(OCC)N(C)CCCO
1. C=C.CC(=O)N(C)CCCO; activation energy 1.96 ± 0.03 eV, energy change -0.22 ± 0.03 eV  (loss of ethylene)
2. CCO/C(CC)=N\CCCO; activation energy 3.83 ± 0.03 eV, energy change -0.45 ± 0.03 eV  ([1,3] shift of a group)
3. C=C(OCC)N(C)CC.C=O; activation energy 4.13 ± 0.03 eV, energy change 0.88 ± 0.03 eV  (loss of formaldehyde)
# CC1(SS)CO1.NC([SiH3])CO
1. C[C@@H](CO[SiH2][C@H](N)CO)SS; activation energy 1.92 ± 0.04 eV, energy change -2.73 ± 0.03 eV
2. C[C@@](C[C@H](N)CO)(O[SiH3])SS; activation energy 3.28 ± 0.03 eV, energy change -2.59 ± 0.03 eV